Computed activation energies (gas phase, electronic energies; relative to separate molecules; closed-shell steps only)

reactant: N#[C:3][C:2]1([CH3:1])CCNO1
product: C1C[C:2](=[CH2:1])ON1.N#[CH:3]
bonds: broken C1-H4, C2-C3; formed C3-H4
barrier: 57 ± 1 kcal/mol

reactant: N#C[C:2]1([CH3:1])CCN[O:3]1
product: N#C[C:2](CCN[OH:3])=[CH2:1]
bonds: broken C1-H4, C2-O3; formed O3-H4
barrier: 71 ± 1 kcal/mol

reactant: CC1([C:1]#[N:2])CC[NH:3]O1
product: CC12CC[N:3](O1)[C:1]2=[NH:2]
bonds: broken N3-H4; formed C1-N3, N2-H4
barrier: 93 ± 1 kcal/mol

reactant: O=S(=O)(OCOC(F)(F)F)[O:1][CH3:2].[BrH:3]
product: O=S(=O)(OCOC(F)(F)F)[OH:1].[CH3:2][Br:3]
bonds: broken O1-C2, Br3-H4; formed O1-H4, C2-Br3
barrier: 59 ± 1 kcal/mol

reactant: CC[NH:2]/C(C)=C(/C)C=[CH2:1]
product: CC/[N:2]=C(C)/C(C)=C\[CH3:1]
bonds: broken N2-H3; formed C1-H3
barrier: 28 ± 1 kcal/mol

reactant: C/C(C=[CH2:1])=C(\C)[NH:2][CH2:3]C
product: CC(/C(C)=C\[CH2:1][CH2:3]C)=[NH:2]
bonds: broken N2-C3; formed C1-C3
barrier: 65 ± 2 kcal/mol

reactant: CCCC[C@H:1]1C[C@@:2]1(C)[N:3]=O
product: CCCC[CH:1]1C[C:2](C)=[N+:3]1[O-]
bonds: broken C1-C2; formed C1-N3
barrier: 32 ± 1 kcal/mol